Calculated relative energies of isomers, kcal/mol (gas phase, electronic energies; best shapes found; ±0.6 kcal/mol)

| isomer | energy |
|---|---|
| C/C=C(/CS)C(C)=C=O | 0.0 |
| CCC1=C=C(OC)SC1 | 36.3 |
| C/C=C(\C#COC)CS | 38.9 |
| CCC1(C#COC)CS1 | 39.4 |
| CCC(=C=C1CO1)CS | 46.9 |

---

| isomer | energy |
|---|---|
| CN1C(=O)SCC1(C)N | 0.0 |
| CNC(=O)SCC(C)=N | 12.2 |
| C=C(N)CSC(=O)NC | 15.1 |
| C/N=C(\O)SCC(C)=N | 31.9 |
| [CH2-][SH+]C(=O)N(C)C(C)=N | 80.5 |

---

| isomer | energy |
|---|---|
| C=NC1=CC(=C)C1C | 0.0 |
| C=C=C/C(=C\C)N=C | 5.9 |
| C=C=C/C(=C/C)N=C | 6.0 |

---

| isomer | energy |
|---|---|
| C[C@@H](CC#N)[C@H]1C[C@@H](N)N1 | 0.0 |
| C[C@@H]([CH-]C#N)[C@H]1C[C@@H](N)[NH2+]1 | 45.3 |
| C[C@@H](CC#N)[C@H]1[CH-][C@@H](N)[NH2+]1 | 60.4 |